Computed reactions and their energies (gas phase, electronic energies; relative to separate molecules; products apart, ions in contact; closed-shell steps only; machine-learned potential)

NCOCCC(=O)O
- C=O.NCCC(=O)O: ΔE 0.64 ± 0.02 eV  (loss of formaldehyde)
- NCOCC=C=O.O: ΔE 1.67 ± 0.02 eV  (loss of water)
- CCOCN.O=C=O: ΔE -0.17 ± 0.02 eV  (loss of carbon dioxide)
- CCC(=O)O.NC=O: ΔE -0.51 ± 0.02 eV

Br.COCP(C)C
- COC.CP(C)Br: ΔE -0.62 ± 0.02 eV
- CBr.CP(C)CO: ΔE -0.23 ± 0.02 eV
- C.COCP(C)Br: ΔE -0.65 ± 0.02 eV
- COC(Br)P(C)C.[H][H]: ΔE 0.51 ± 0.02 eV
- CP(C)COCBr.[H][H]: ΔE 0.54 ± 0.02 eV

C=CC1=C=CNC(=N)C1N
- N=C1NC=C2CC=C2C1N: ΔE -1.10 ± 0.03 eV  (ring closure (ring of 4))
- C=CC1=C=CN=C(N)C1N: ΔE 0.02 ± 0.03 eV  ([1,3] hydrogen shift)

C/C=N\NC=O.NC([SiH3])CO
- C/C=N\NCO[SiH2]C(N)CO: ΔE -1.50 ± 0.03 eV  (addition)
- CCN(NC=O)[SiH2]C(N)CO: ΔE -1.60 ± 0.03 eV  (addition)
- C/C=N\N[SiH2]C(N)CO.C=O: ΔE -0.25 ± 0.03 eV

C=C(Cl)C(C)COPOC
- C=C(Cl)C(C)COP.C=O: ΔE 1.61 ± 0.03 eV  (loss of formaldehyde)
- C=C=C(C)COPOC.Cl: ΔE 1.32 ± 0.03 eV  (loss of hydrogen chloride)
- C#CC(C)COPOC.Cl: ΔE 1.39 ± 0.03 eV  (loss of hydrogen chloride)
- C=C(Cl)C(C)CO[P-][OH+]C: ΔE 2.36 ± 0.03 eV  ([1,2] hydrogen shift)
- C.C=C(Cl)C(C)COP=O: ΔE -0.80 ± 0.03 eV  (loss of methane)

C#N.COC
- C/N=C\OC: ΔE -0.60 ± 0.02 eV
- CC#N.CO: ΔE -0.77 ± 0.02 eV
- COCC=N: ΔE -0.40 ± 0.02 eV  (addition)

NCCOCCc1ccccc1
- C=N.COCCc1ccccc1: ΔE 1.07 ± 0.04 eV

C/C(C=O)=C/O.NOC(=O)NS
- C[C@H](C=O)[C@@H](O)O/C(=N\S)ON: ΔE 0.46 ± 0.04 eV  (addition)
- CC(C=O)(CO)SNC(=O)ON: ΔE -0.71 ± 0.04 eV

C[C@H](N)O[C@](C)(F)Br
- CC(=O)F.CC=[NH2+].[Br-]: ΔE -0.07 ± 0.03 eV

BrC1=NOCN1.N#COC=O
- N=C(OC=O)N1OCN=C1Br: ΔE -0.84 ± 0.03 eV  (addition)
- N#COC(O)N1OCN=C1Br: ΔE -0.28 ± 0.03 eV  (addition)
- N=C(OC=O)N1CON=C1Br: ΔE -1.10 ± 0.03 eV  (addition)

C=C(C)c1cccc[n+]1COC
- C=C(C)C12C=CCC=[N+]1COC2: ΔE 0.81 ± 0.04 eV

NS[SiH2]C1CN1
- N[SiH2]SC1CN1: ΔE -1.29 ± 0.02 eV